Computed barriers and reaction energies (electronic energies, gas phase; products apart; machine-learned potential, ±0.6 kcal/mol)

reactant: O/C(=C1\CC[CH:2]1[Br:3])[CH3:1]
product: OC(C1=[CH:2]CC1)=[CH2:1].[BrH:3]
bonds: broken C1-H4, C2-Br3; formed Br3-H4
barrier: 32.8 kcal/mol
reaction energy: +22.9 kcal/mol

reactant: C/C(=C1/CC[CH:2]1[Br:3])[OH:1]
product: CC(C1=[CH:2]CC1)=[O:1].[BrH:3]
bonds: broken O1-H4, C2-Br3; formed Br3-H4
barrier: 34.6 kcal/mol
reaction energy: +12.7 kcal/mol

reactant: C/C([OH:1])=[C:2]1/CCC1Br
product: CC(=[O:1])[C@H:2]1CC[C@H]1Br
bonds: broken O1-H3; formed C2-H3
barrier: 70.7 kcal/mol
reaction energy: -10.0 kcal/mol